Isomers by computed energy, kcal/mol (electronic energies, gas phase; best shapes found; ±0.5 kcal/mol)

isomer,energy
CC[C@H]1CC=CC[C@@H]1O,0.0
CC/C=C/C=C\CCO,18.2
C=C/C=C\C(CC)CO,21.1
CC[C@H]1C=C[C@H]1CCO,32.5

isomer,energy
C=C(C)/C(C)=C/SC,0.0
C=CC/C(C)=C/SC,6.4
CS/C=C(\C)C1CC1,11.6

isomer,energy
CO/C(CO)=C(\C)C(C)F,0.0
C=C([C@H](C)F)[C@H](CO)OC,0.6
CO[C@H]1CO[C@]1(C)[C@H](C)F,4.8

isomer,energy
CC(=O)O/C=C\C=C\C1CO1,0.0
CC(=O)O/C=C\C=C=CCO,2.2
CC(=O)[C@H](/C=C/C=O)[C@@H]1CO1,4.7